Easiest reactions found, calculated (gas phase, electronic energies; relative to separate molecules; products apart, ions in contact; closed-shell steps only; from a machine-learned potential)

reaction, reaction energy, barrier (kJ/mol)
CC1=C(OCC2=CC2)C1O>>C=C1C[C@@H]1[C@]1(C)C(=O)[C@@H]1O  -151 ± 2  130 ± 2
CC1=C(OCC2=CC2)C1O>>C=C1C[C@@H]1[C@@]1(C)C(=O)[C@@H]1O  -152 ± 2  136 ± 2
CC1=C(OCC2=CC2)C1O>>C/C=C(/C=O)OCC1=CC1  -160 ± 2  145 ± 2
C=C(CCC(=N)P)ON>>CC1(ON)CCC(=N)P1  -81 ± 3  173 ± 3
C=C(CCC(=N)P)ON>>NOC1CCC(=P)NC1  -66 ± 3  221 ± 9
C=C(CCC(=N)P)ON>>N=C1CCC(ON)CP1  -90 ± 3  252 ± 3
C=C(CCC(=N)P)ON>>CC1(ON)CC=C(P)N1  -72 ± 3  259 ± 3
C=C(CCC(=N)P)ON>>C=C(C/C=C(\N)P)ON  6 ± 3  288 ± 3
O=C1CCC1C1CCC1>>C=C=O.C=CC1CCC1  107 ± 2  224 ± 2
O=C1CCC1C1CCC1>>C=C.C=CC1CCC1=O  96 ± 2  284 ± 9
O=C1CCC1C1CCC1>>O=CCCC=C1CCC1  14 ± 2  302 ± 2
O=C1CCC1C1CCC1>>O=CC1(C2CCC2)CC1  25 ± 2  314 ± 2
O=C1CCC1C1CCC1>>C=CC(=O)CC1CCC1  -10 ± 2  323 ± 2
O=C1CCC1C1CCC1>>O=C=CCCC1CCC1  16 ± 2  331 ± 2
O=C1CCC1C1CCC1>>OC1=CCC1C1CCC1  62 ± 2  339 ± 2
O=C(O)CC1CCC1=O>>C=C=O.C=CCC(=O)O  111 ± 2  219 ± 2
O=C(O)CC1CCC1=O>>CCC1CC(=O)OC1=O  -91 ± 2  264 ± 2
O=C(O)CC1CCC1=O>>O=C1CCCCC(=O)O1  -58 ± 2  284 ± 2
O=C(O)CC1CCC1=O>>OC1=C[C@@H]2CC[C@@]2(O)O1  238 ± 2  304 ± 2
O=C(O)CC1CCC1=O>>CC1CCC1=O.O=C=O  -20 ± 2  322 ± 2
O=C(O)CC1CCC1=O>>O=C1CCC1C=C(O)O  88 ± 2  322 ± 2
O=C(O)CC1CCC1=O>>O=C(O)CC1CC=C1O  44 ± 2  342 ± 2
C=N[C@@H]1N[C@H]1N.OCOC1=NOO1>>C=N[C@@H]1[NH2+][C@H]1N.C=O.[O-]C1=NOO1  -15 ± 4  19 ± 4
C=C1B(C)OC1(Br)CBr>>C=C(B(C)Br)C(=O)CBr  -22 ± 3  126 ± 3
C=C1B(C)OC1(Br)CBr>>C=C1CC(Br)(Br)OB1C  -61 ± 3  280 ± 3
C=C1B(C)OC1(Br)CBr>>C=BOC(Br)(C=C)CBr  158 ± 3  303 ± 3
C=CSNC(C)NO>>CC(=N)NO.CC=S  -1 ± 2  156 ± 2
C=CSNC(C)NO>>C[C@@H]1NS[C@H](C)N1O  -64 ± 2  248 ± 2
C=CSNC(C)NO>>C/C=N/O.C=CSN  36 ± 2  268 ± 2
C=CSNC(C)NO>>C=CSNC(C)=N.O  -144 ± 2  272 ± 2
C=CSNC(C)NO>>CC(NO)NCC=S  -4 ± 2  274 ± 9
CCN1O[C@@]1(C)[C@H](C)CS>>CCN(C(C)=O)C(C)CS  -238 ± 3  170 ± 9
CCN1O[C@@]1(C)[C@H](C)CS>>C/C=N/[C@@](C)(O)[C@H](C)CS  -176 ± 3  207 ± 3
CCN1O[C@@]1(C)[C@H](C)CS>>CC(=O)C(C)CS.CC=N  -141 ± 3  223 ± 9
CCN1O[C@@]1(C)[C@H](C)CS>>C=S.CCN1OC1(C)CC  118 ± 3  340 ± 3
OCC1BNCC1>>C=CCCNBO  -97 ± 2  162 ± 2
OCC1BNCC1>>C=C1BNCC1.O  38 ± 2  278 ± 2
OCC1BNCC1>>B1NCCCCO1  -113 ± 2  308 ± 2
OCC1BNCC1>>B1CCCN1.C=O  78 ± 2  364 ± 2
OCC1BNCC1>>B=NCCCCO  97 ± 2  384 ± 2
OCC1BNCC1>>C=NBC(C)CO  103 ± 2  475 ± 2
C/[O+]=C(\O)COc1ccccc1>>COC(=O)C[OH+]c1ccccc1  24 ± 2  32 ± 2
C/[O+]=C(\O)COc1ccccc1>>C/[O+]=C(\O)CO.c1ccccc#1  293 ± 2  429 ± 2
CC/C(CC(C)S)=N\OC>>C=C(CC)NOC.CC=S  154 ± 3  183 ± 3
CC/C(CC(C)S)=N\OC>>CC/C(C)=N\OC.CC=S  91 ± 3  331 ± 3
CC/C(CC(C)S)=N\OC>>C.C/C=C(\CC(C)S)N=O  93 ± 3  335 ± 3
CC/C(CC(C)S)=N\OC>>CC/C(CC(C)S)=N\CO  -119 ± 3  363 ± 9
CC/C(CC(C)S)=N\OC>>C.CC/C(CC=S)=N\OC  86 ± 3  375 ± 9
CC(=O)N1CC1.CC1=CC(C)S1>>C=C(O[C@@]1(C)C[C@@H](C)S1)N1CC1  13 ± 4  173 ± 4
CC(=O)N1CC1.CC1=CC(C)S1>>CC(=O)[C@@]1(C)S[C@H](C)[C@H]1N1CC1  -68 ± 4  208 ± 4